Loss of hydrogen fluoride, calculated (gas phase, electronic energies; products apart; closed-shell steps only; machine-learned potential)

reaction energy, barrier in kcal/mol
C=CC(C)(F)/N=C\C>>C=C/N=C(\C)C=C.F  10.7 ± 0.6  46.8 ± 0.6
C[C@@H]1C[C@@](O)(F)[C@@]1(F)Cl>>C[C@@H]1CC(=O)[C@@]1(F)Cl.F  12.6 ± 0.6  48.4 ± 0.6
C[C@@](O)(F)/N=N/[C@H](O)Cl>>CC(=O)/N=N/C(O)Cl.F  10.9 ± 0.6  49.3 ± 0.6
CS[C@@](O)(CBr)[C@@H](C)F>>C=CC(O)(CBr)SC.F  14.6 ± 0.6  58.0 ± 0.6
CC1(F)CC=C1NS>>C=C1CC=C1NS.F  17.3 ± 0.6  58.8 ± 0.6
CC[C@@H]1C[C@@]1(N)F>>CCC1=C(N)C1.F  37.1 ± 0.5  60.1 ± 0.5
CC1=CN[C@@H](C)[C@@H]1CF>>C=C1C(C)=CNC1C.F  6.7 ± 0.6  62.6 ± 0.7
FC(F)(F)[SiH2]Cl>>F.FC(F)=[SiH]Cl  50.8 ± 0.4  77.3 ± 0.4
FC(F)(Cl)[C@@H]1[C@H]2CN21>>F.F/C(Cl)=C1\C2CN12  34.2 ± 0.6  83.1 ± 0.6
COC(CF)(CF)C(C)P>>CO[C@@]1(CF)CP[C@H]1C.F  1.4 ± 0.7  84.5 ± 2.1